Substitution at carbon, calculated reaction energy and barrier (gas phase, electronic energies; relative to the pair in contact; products in contact; closed-shell steps only; ±0.7 kcal/mol)

(reaction energy, barrier; kcal/mol)
CN(C)CCBr.C[O-] | COCCN(C)C.[Br-] | -49 | 3
CN(C)CCBr.[OH-] | CN(C)CCO.[Br-] | -48 | 3
C[O-].Cc1ccc(CCBr)cc1 | COCCc1ccc(C)cc1.[Br-] | -47 | 3
C[S-].FC(F)CCBr | CSCCC(F)F.[Br-] | -33 | 5
C=CCCCBr.[F-] | C=CCCCF.[Br-] | -30 | 6
C[S-].FC(F)(F)c1ccc(CCBr)cc1 | CSCCc1ccc(C(F)(F)F)cc1.[Br-] | -34 | 6
COCCBr.[F-] | COCCF.[Br-] | -28 | 7
CC(Br)OC(F)(F)F.C[S-] | CSC(C)OC(F)(F)F.[Br-] | -40 | 9
C=C(C)CCBr.[C-]#N | C=C(C)CCC#N.[Br-] | -43 | 11
CC(=O)[O-].COC(=O)C(C)Br | COC(=O)C(C)OC(C)=O.[Br-] | -15 | 12
ClCCCBr.[CH2-]C#N | N#CCCCCBr.[Cl-] | -54 | 12
C=C(C)CCBr.C=C[O-] | C=COCCC(=C)C.[Br-] | -30 | 13
CC(Br)C(F)(F)F.C[S-] | CSC(C)C(F)(F)F.[Br-] | -39 | 13
CC(=O)CCBr.[C-]#N | CC(=O)CCC#N.[Br-] | -41 | 13
C=C(C)CCBr.[C-]#N | [Br-].[C-]#[N+]CCC(=C)C | -23 | 13
COc1ccc(C(C)Br)cc1.[F-] | CC(Br)c1ccc([O-])cc1.CF | -8 | 20
COc1ccc(CCBr)cc1.[Cl-] | CCl.[O-]c1ccc(CCBr)cc1 | 17 | 29
CS(=O)(=O)CCBr.[C-]#N | CS(=O)[O-].N#CCCBr | -12 | 38
NC(=O)CCBr.[C-]#N | N#CCCC(N)=O.[Br-] | -31 | 56
CC(=O)[O-].CC(Br)c1ccc(Cl)cc1 | COC(C)=O.Clc1ccc([CH-]Br)cc1 | 47 | 91